Calculated relative energies of isomers, kcal/mol (electronic energies, gas phase; best shapes found)

| isomer | energy |
|---|---|
| C=N[C@@]1(C)C[C@@H](C)OO1 | 0.0 |
| C=CCC1(C)NCOO1 | 6.8 ± 0.6 |
| C=CCC/N=C(/C)OO | 13.5 ± 0.6 |
| C=CCC(C)(N=C)OO | 18.8 ± 0.6 |

| isomer | energy |
|---|---|
| CCCC(C)C(=O)OC | 0.0 |
| CCCCCC(=O)OC | 0.4 ± 0.4 |
| CO[C@@]1(O)CCC[C@H]1C | 10.4 ± 0.4 |
| CO[C@H]1[C@H](C)CC[C@H]1O | 17.7 ± 0.4 |

| isomer | energy |
|---|---|
| [C-]#[N+]CC(=O)C=O | 0.0 |
| O=CC1=NCC1=O | 2.4 ± 0.5 |
| O=C=C=NCC=O | 25.6 ± 0.5 |
| O=C=C1N2CC12O | 50.9 ± 0.5 |

| isomer | energy |
|---|---|
| CC/C(C=O)=C(/O)C=N | 0.0 |
| C/C=C(\C=O)C(=O)CN | 5.1 ± 0.6 |
| C/C=C(C=O)/C(O)=C\N | 12.6 ± 0.6 |
| C/C=C1/C(=O)[C@@H](N)[C@@H]1O | 16.9 ± 0.6 |
| C=CC(=C\O)/C(O)=C\N | 21.9 ± 0.6 |
| C/C=C1\[C@@H](O)[C@@]1(O)C=N | 42.1 ± 0.6 |

| isomer | energy |
|---|---|
| C=C(SC(C)=N)C(C)=S | 0.0 |
| CC(=N)S/C(C)=C1/CS1 | 6.2 ± 0.6 |
| C=C([NH-])/[S+]=C(/C)C1CS1 | 50.9 ± 2.1 |
| CC(=N)C(C)([S-])C1=[S+]C1 | 58.3 ± 2.1 |

| isomer | energy |
|---|---|
| C=C1O/C(=C\C)C(C)C1=C | 0.0 |
| C=C(C(C)=O)C(C)=C=CC | 13.0 ± 0.4 |
| C=C(O)/C(C)=C(/C)C#CC | 19.3 ± 0.4 |
| C=C(O)C(=C)C(C)=C=CC | 23.7 ± 0.4 |

| isomer | energy |
|---|---|
| C=C(C)C(=C=CN)OC | 0.0 |
| COC(C#CN)=C(C)C | 4.0 ± 0.6 |
| COC1=C(C=N)C1(C)C | 16.6 ± 0.6 |

| isomer | energy |
|---|---|
| BN=C1CC(=O)NC(S)=N1 | 0.0 |
| B=NC1=CC(O)NC(S)=N1 | 17.1 ± 0.7 |
| B/N=C1\N=C(S)N=CC1O | 34.8 ± 0.7 |
| BN=C1N=C(S)N=CC1O | 35.2 ± 0.7 |
| B/N=C1\N=C(S)N[C@@H]2O[C@H]12 | 36.2 ± 0.7 |
| B/N=C(/N=C=S)[C@H]1O[C@H]1N | 43.4 ± 0.7 |
| [BH2-]=NC1=NC([SH2+])=N[C@@H]2O[C@H]12 | 87.9 ± 0.7 |

| isomer | energy |
|---|---|
| CSCC(=O)Cl | 0.0 |
| COC(=S)CCl | 13.6 ± 0.4 |
| COC1(Cl)CS1 | 26.6 ± 0.4 |
| COC(Cl)C=S | 27.8 ± 0.4 |
| CO[C-]1C[S+]1Cl | 64.8 ± 0.4 |
| C/[O+]=C(\Cl)C[S-] | 73.3 ± 2.0 |

| isomer | energy |
|---|---|
| COC(=S)/C(=C/N)CC(N)S | 0.0 |
| COC(S)(C(N)=S)/C(C)=C/N | 6.4 ± 0.8 |
| CO[C@@]1(S)/C(=C/N)C[C@@]1(N)S | 27.0 ± 0.8 |